Calculated reactions and barriers (electronic energies, gas phase; products in contact)

reactant: COC[CH2:1]C(CN)(OC)[O-:2]
product: COC[CH-:1]C(CN)(OC)[OH:2]
bonds: broken C1-H3; formed O2-H3
barrier: 195 ± 3 kJ/mol
reaction energy: 121 ± 3 kJ/mol

reactant: COCCC(OC)([O-:1])[CH2:2]N
product: COCCC(OC)([OH:1])[CH-:2]N
bonds: broken C2-H3; formed O1-H3
barrier: 211 ± 3 kJ/mol
reaction energy: 167 ± 3 kJ/mol

reactant: C=C[CH2:2][C:1](C)([O-])OC
product: CO[C:1](C)=O.[CH2-]C=[CH2:2]
bonds: broken C1-C2
barrier: 80 ± 1 kJ/mol
reaction energy: 68 ± 1 kJ/mol

reactant: C=[CH:2]CC(C)(OC)[O-:1]
product: C=[C-:2]CC(C)(OC)[OH:1]
bonds: broken C2-H3; formed O1-H3
barrier: 118 ± 1 kJ/mol
reaction energy: 114 ± 1 kJ/mol

reactant: COC(C)(CC=[CH2:2])[O-:1]
product: COC1(C)C[CH-][CH2:2][O:1]1
bonds: formed O1-C2
barrier: 130 ± 2 kJ/mol
reaction energy: 128 ± 2 kJ/mol

reactant: C=C[CH2:2]C(C)(OC)[O-:1]
product: [CH2-]/C=[CH:2]/C(C)(OC)[OH:1]
bonds: broken C2-H3; formed O1-H3
barrier: 163 ± 1 kJ/mol
reaction energy: 73 ± 1 kJ/mol

reactant: C=CCC(OC)([O-:1])[CH3:2]
product: C=CCC(OC)([OH:1])[CH2-:2]
bonds: broken C2-H3; formed O1-H3
barrier: 196 ± 1 kJ/mol
reaction energy: 143 ± 1 kJ/mol

reactant: COC(CC(C)(C)C)([O-:1])[CH3:2]
product: COC(CC(C)(C)C)([OH:1])[CH2-:2]
bonds: broken C2-H3; formed O1-H3
barrier: 195 ± 2 kJ/mol
reaction energy: 147 ± 2 kJ/mol

reactant: COC(C)([CH2:1]C(C)(C)C)[O-:2]
product: COC(C)([CH-:1]C(C)(C)C)[OH:2]
bonds: broken C1-H3; formed O2-H3
barrier: 205 ± 2 kJ/mol
reaction energy: 159 ± 2 kJ/mol

reactant: COC(C)(C[C:2](C)(C)[CH3:3])[O-:1]
product: COC(C)(C[C-:2](C)C)[O:1][CH3:3]
bonds: broken C2-C3; formed O1-C3
barrier: 391 ± 2 kJ/mol
reaction energy: 251 ± 2 kJ/mol

reactant: COC(C)([O-:1])[CH2:2][C:3](C)(C)C
product: COC(C)([O:1][C:3](C)(C)C)[CH2-:2]
bonds: broken C2-C3; formed O1-C3
barrier: 416 ± 3 kJ/mol
reaction energy: 208 ± 2 kJ/mol

reactant: CCCC(CC(=O)[NH2:2])(OC)[O-:1]
product: CCCC(CC([O-])=[NH:2])(OC)[OH:1]
bonds: broken N2-H3; formed O1-H3
barrier: 14 ± 3 kJ/mol
reaction energy: 0 ± 3 kJ/mol

reactant: CCC[C:2]([O-])(OC)[CH2:1]C(N)=O
product: CCC[C:2](=O)OC.NC([O-])=[CH2:1]
bonds: broken C1-C2
barrier: 87 ± 3 kJ/mol
reaction energy: 67 ± 3 kJ/mol

reactant: CCCC(OC)([CH2:1]C(N)=O)[O-:2]
product: CCCC(OC)(/[CH:1]=C(\N)[O-])[OH:2]
bonds: broken C1-H3; formed O2-H3
barrier: 197 ± 3 kJ/mol
reaction energy: 88 ± 3 kJ/mol

reactant: CC[CH2:2]C(CC(N)=O)(OC)[O-:1]
product: CC[CH-:2]C(CC(N)=O)(OC)[OH:1]
bonds: broken C2-H3; formed O1-H3
barrier: 213 ± 3 kJ/mol
reaction energy: 174 ± 3 kJ/mol

reactant: CCC[C:2](OC)([CH2:1][C:4](N)=O)[O-:3]
product: CCC[C:2](OC)=[CH2:1].N[C:4]([O-])=[O:3]
bonds: broken C1-C4, C2-O3; formed O3-C4
barrier: 248 ± 3 kJ/mol
reaction energy: 7 ± 3 kJ/mol

reactant: COC(C)(C[NH:2]C(C)=O)[O-:1]
product: COC(C)(C/[N:2]=C(/C)[O-])[OH:1]
bonds: broken N2-H3; formed O1-H3
barrier: 15 ± 3 kJ/mol
reaction energy: -11 ± 3 kJ/mol

reactant: COC(C)(CNC(=O)[CH3:2])[O-:1]
product: COC(C)(CNC([O-])=[CH2:2])[OH:1]
bonds: broken C2-H3; formed O1-H3
barrier: 119 ± 3 kJ/mol
reaction energy: 50 ± 3 kJ/mol

reactant: CO[C:1]([O-])(C[NH:3]C(C)=O)[CH3:2]
product: CO[C:1](=O)C/[N:3]=C(/C)[O-].[CH4:2]
bonds: broken C1-C2, N3-H4; formed C2-H4
barrier: 161 ± 3 kJ/mol
reaction energy: 0 ± 3 kJ/mol

reactant: COC(C)([CH2:1]NC(C)=O)[O-:2]
product: COC(C)([CH-:1]NC(C)=O)[OH:2]
bonds: broken C1-H3; formed O2-H3
barrier: 207 ± 3 kJ/mol
reaction energy: 156 ± 3 kJ/mol

reactant: COC(CNC(C)=O)([O-:1])[CH3:2]
product: COC(CNC(C)=O)([OH:1])[CH2-:2]
bonds: broken C2-H3; formed O1-H3
barrier: 207 ± 3 kJ/mol
reaction energy: 153 ± 3 kJ/mol

reactant: CO[C:2](C)([O-])[CH2:1][NH:3][C:4](C)=O
product: CO[C:2](C)=O.C[C-:4]=O.[CH2:1]=[NH:3]
bonds: broken C1-C2, N3-C4
barrier: 349 ± 9 kJ/mol
reaction energy: 261 ± 3 kJ/mol

reactant: COC(CC(=O)[CH3:2])(CC(F)F)[O-:1]
product: COC(CC([O-])=[CH2:2])(CC(F)F)[OH:1]
bonds: broken C2-H3; formed O1-H3
barrier: 56 ± 4 kJ/mol
reaction energy: 12 ± 4 kJ/mol

reactant: CO[C:1]([O-])(CC(F)F)[CH2:2]C(C)=O
product: CC([O-])=[CH2:2].CO[C:1](=O)CC(F)F
bonds: broken C1-C2
barrier: 63 ± 4 kJ/mol
reaction energy: 13 ± 4 kJ/mol

reactant: COC(CC(F)F)([O-:1])[CH2:2]C(C)=O
product: COC(CC(F)F)([OH:1])/[CH:2]=C(\C)[O-]
bonds: broken C2-H3; formed O1-H3
barrier: 166 ± 4 kJ/mol
reaction energy: 45 ± 4 kJ/mol

reactant: COC(CC(C)=O)([CH2:1]C(F)F)[O-:2]
product: COC(CC(C)=O)([CH-:1]C(F)F)[OH:2]
bonds: broken C1-H3; formed O2-H3
barrier: 182 ± 4 kJ/mol
reaction energy: 112 ± 4 kJ/mol